Isomers, calculated energies in kJ/mol (gas phase, no zero-point energy; best shapes found; machine-learned potential, ±3 kJ/mol)

| isomer | energy |
|---|---|
| CC1=CC(C)(F)OC1 | 0 |
| C=C(/C=C(/C)F)CO | 82 |
| C=C(F)/C=C(/C)CO | 93 |
| CC1=CC(C)(F)[OH+][CH-]1 | 306 |

| isomer | energy |
|---|---|
| O[C@@]12C=N[C@@H](SC1)[C@@H]2P | 0 |
| O[C@]1(C=S)CN=C[C@@H]1P | 26 |
| O[C@]1(C=S)CN[C@@H]2P[C@@H]21 | 50 |
| O[C@]12CN=C[C@@H]1P[C@H]2S | 113 |
| O[C@]12C=N[C@H]([C@@H]1P)[C@H]2S | 128 |

| isomer | energy |
|---|---|
| C=CN(CF)C(O)=C=N | 0 |
| C=CN(C#CNO)CF | 196 |
| C=C[N+](=C=CN[O-])CF | 204 |

| isomer | energy |
|---|---|
| COC#CC(N)S | 0 |
| COC#CC([NH3+])[S-] | 87 |
| COC1=[C-]C(S)[NH2+]1 | 164 |